Lowest calculated barriers found (gas phase, no zero-point energy; products in contact; machine-learned potential, ±0.5 kcal/mol)

# C=C([O-])CC(F)F
→ C=C(O)[CH-]C(F)F: energy change 21.8 kcal/mol, activation energy 44.0 kcal/mol  ([1,3] hydrogen shift)
→ C#C[O-].C=CF.F: energy change 22.9 kcal/mol, activation energy 50.4 kcal/mol
→ C=C([O-])/C=C/F.F: energy change -7.2 kcal/mol, activation energy 60.5 kcal/mol  (loss of hydrogen fluoride)
→ [CH-]=C(O)CC(F)F: energy change 42.7 kcal/mol, activation energy 62.8 kcal/mol  ([1,3] hydrogen shift)
→ C=C1CC(F)O1.[F-]: energy change 26.5 kcal/mol, activation energy 77.1 kcal/mol  (loss of fluoride)

# C=C([O-])CSC
→ C=C(O)[CH-]SC: energy change 17.5 kcal/mol, activation energy 43.1 kcal/mol  ([1,3] hydrogen shift)
→ C=C(C[S-])OC: energy change 7.8 kcal/mol, activation energy 58.1 kcal/mol  ([1,4] shift of a group)
→ [CH-]=C(O)CSC: energy change 41.7 kcal/mol, activation energy 61.8 kcal/mol  ([1,3] hydrogen shift)